Hydrogen shift: 6 computed examples (gas phase, electronic energies; closed-shell steps only; from a machine-learned potential, ±0.7 kcal/mol)

reaction energy in kcal/mol
- CC1=C(N)C(Cl)CN1 → CC1=[NH+][CH-][C@@H](Cl)[C@H]1N: 30
- C=NC1(C)C(=O)NCN1C → C=NC1(C)C([O-])=NC[NH+]1C: 27
- CCCC1=C(C)C(C)CN1 → CCCC1=C(C)[C-](C)C[NH2+]1: 52
- Nc1ccc(CC(O)Cl)cc1 → N=C1C=CC(CC(O)Cl)=CC1: 28
- CB1N=C(C)CN1 → C[BH-]1N=C(C)C=[NH+]1: 31
- N#CC1=CN/C(=C\F)O1 → N#CC1=C[N-]/C(=C\F)[OH+]1: 55